Computed reactions, easiest found (electronic energies, gas phase; reactants and products apart)

reaction, barrier, reaction energy (kJ/mol)
C=C(SC)SSCCC -> CCC=S.CSC(C)=S | 153 ± 3 | 64 ± 3
C=C(SC)SSCCC -> C=C(S)SC.CCC=S | 309 ± 9 | 116 ± 3
C=C(SC)SSCCC -> CCCSSC(=S)CC | 312 ± 9 | -40 ± 3
C=C(SC)SSCCC -> C=C(SC)SS.C=CC | 313 ± 3 | 110 ± 3
C=C(SC)SSCCC -> C=S.CCCC(=S)SC | 367 ± 3 | 86 ± 3
C=C(SC)SSCCC -> CS[C@@]1(C)SSC[C@H]1C | 393 ± 3 | -62 ± 3
C=C/C=C/O.CSCCl -> C/C=C\[C@@H](O)[C@H](Cl)SC | 207 ± 3 | -83 ± 3
C=C/C=C/O.CSCCl -> C=CC(CO)[S+](C)[CH-]Cl | 215 ± 3 | 143 ± 3
C=C/C=C/O.CSCCl -> C/C=C\C(O)CSCCl | 225 ± 9 | -76 ± 3
C=C/C=C/O.CSCCl -> C=C[C@@H](CO)[C@@H](Cl)SC | 237 ± 9 | -76 ± 3
C=NC(C)CN(C)F -> C=NCC(C)N=C.F | 189 ± 2 | -126 ± 2
C=NC(C)CN(C)F -> C=NC(C)/C=N/C.F | 206 ± 2 | -134 ± 2
C=NC(C)CN(C)F -> C=NC(C)/C=N\C.F | 211 ± 2 | -115 ± 2
C=NC(C)CN(C)F -> CC1CN(C)C=N1.F | 226 ± 9 | -220 ± 2
C=NC(C)CN(C)F -> C/C=N/CF.C=NC | 243 ± 9 | -98 ± 2
C=NC(C)CN(C)F -> C=NC(C)N(C)CF | 267 ± 2 | -160 ± 2
C=C(NC)[C@@H](Br)O[C@H](N)F -> C=C(NC)C(Br)OC=N.F | 167 ± 3 | 45 ± 3
C=C(NC)[C@@H](Br)O[C@H](N)F -> C=C=NC.NC(F)OCBr | 503 ± 3 | 125 ± 3
CP1C=C(C(O)S)C1 -> C=C(/C=P/C)C(O)S | 121 ± 2 | 20 ± 2
CP1C=C(C(O)S)C1 -> CP1C=C(C=S)C1.O | 175 ± 2 | 31 ± 2
CP1C=C(C(O)S)C1 -> CP1C=C(C=O)C1.S | 185 ± 2 | 41 ± 2
CP1C=C(C(O)S)C1 -> CP1CC2(C1)SC2O | 214 ± 2 | -24 ± 2
CP1C=C(C(O)S)C1 -> C.O/C(S)=C1\C=PC1 | 337 ± 2 | 71 ± 2
CON(C)/C(=C\O)C(C)=S -> C/N=C(\C=O)C(C)=S.CO | 88 ± 3 | -69 ± 3
CON(C)/C(=C\O)C(C)=S -> C/N=C(\CO)C(C)=S.C=O | 158 ± 3 | -63 ± 3
CON(C)/C(=C\O)C(C)=S -> C/N=C1\[C@@H](O)S[C@@]1(C)OC | 224 ± 9 | -130 ± 3